Loss of methane: 7 computed examples (gas phase, electronic energies; products apart; closed-shell steps only; from a machine-learned potential, ±0.6 kcal/mol)

(barrier, reaction energy; kcal/mol)
CN[Si](C)(S)OC → C.CN[Si](=S)OC: 50, +14
CC1B(C#N)CCC=C1F → C.N#CB1C=C(F)C=CC1: 61, +3
C[Si@@](O)(Cl)[C@@H](N)C#N → C.N#CC(N)[Si](=O)Cl: 71, +51
CC(C)C1=C(N)CC1C=O → C.C/C=C1\C(=N)CC1C=O: 77, +17
CC1CN=CC=C1O → C.O=C1C=CN2CC12: 87, +28
CSC=C=C(Cl)CC(C)O → C.CSC=C=C(Cl)CC=O: 93, +15
CC(C)C(C)(N)SN → C.CC(C)C(=N)SN: 100, +11